C=CC(=O)Cc1ccco1 with 6 partners: lowest calculated barriers found (gas phase, no zero-point energy; relative to separate molecules; machine-learned potential, ±0.9 kcal/mol)

barrier and reaction energy in kcal/mol
nitrone → CN1CC(C(=O)Cc2ccco2)CO1   11.0   -30.2
N,N-dimethylvinylamine → CN(C)C1CCC=C(Cc2ccco2)O1   14.4   -26.7
methanethiol → CSC/C=C(\O)Cc1ccco1   15.5   -16.5
1,3-butadiene → O=C(Cc1ccco1)C1CC=CCC1   17.8   -43.5
methyl vinyl ether → COC1CCC=C(Cc2ccco2)O1   22.3   -32.1
dimethylamine → C=CC(O)(Cc1ccco1)N(C)C   31.1   -10.3